Loss of hydrogen cyanide: 10 computed examples (gas phase, electronic energies; products apart; closed-shell steps only; machine-learned potential, ±2 kJ/mol)

(reaction energy, barrier; kJ/mol)
- CC1=CC(Cl)(C#N)C1 → C#N.C=C1C=C(Cl)C1: 116, 333
- N#CN(N)C1=CC1 → C#N.NN=C1C=C1: 59, 281
- N=CCC(O)F → C#N.CC(O)F: 29, 424
- C=NC(C)(C#N)CN → C#N.CC(=C=N)CN: 128, 242
- C=C/C(C#N)=C(/Br)N(C)N=C → C#N.C=CC(C#N)/C(Br)=N/C: -63, 132
- C#CC(C)(C)ON=C → C#CC(C)(C)O.C#N: -107, 239
- C/C=C(\C)C(=O)OC=N → C#N.C/C=C(\C)C(=O)O: 14, 252
- C=NCC(=S)C=O → C#N.C=C(S)C=O: -12, 143
- CC1=CC(Cl)(C#N)C1 → C#N.CC1=CC(Cl)=C1: 255, 378
- C=C[C@H](N=C)[C@]1(S)[C@@H](C)[C@@H]1N → C#N.C/C=C/[C@]1(S)[C@@H](C)[C@@H]1N: -8, 185